Calculated relative energies of isomers, kcal/mol (gas phase, electronic energies; best shapes found; ±0.7 kcal/mol)

N#CC(=O)c1nc[nH]c1F  0.0
N#CC(=O)C(=N)C1(F)C=N1  54.6
N#CC(=O)C1=N[C@@H]2N[C@]12F  77.2